Computed reactions, easiest found (electronic energies, gas phase; reactants and products apart; closed-shell steps only; machine-learned potential, ±0.7 kcal/mol)

Start: N/C=C(/N)CCl.ONCCF

| product | barrier (kcal/mol) | reaction energy (kcal/mol) | kind |
|---|---|---|---|
| F.N=CC(N)(CCl)CCNO | 63.1 | -14.6 |  |
| C=C(N)[C@@H](N)[C@@H](F)CNO.Cl | 74.0 | -9.3 |  |

Start: C/N=C/C1=COC1C

| product | barrier (kcal/mol) | reaction energy (kcal/mol) | kind |
|---|---|---|---|
| C/C=C(C=O)\C=N\C | 24.4 | -19.8 | ring opening |
| C[C@@H]1O[C@@H]2C1=CN2C | 53.8 | 42.2 | ring closure (ring of 4) |